Calculated reaction path (electronic energies, gas phase; ±2 kJ/mol)

C[C@H]1C=NCC[C@@H]1C → C=CC.C=N/C=C/C (retro-[4+2] cycloaddition)

Reactant (Å):
C 2.155 -0.490 -0.512
C 0.914 0.202 0.032
C 0.785 1.606 -0.494
N -0.249 2.331 -0.334
C -1.334 1.650 0.368
C -1.610 0.300 -0.286
C -0.375 -0.613 -0.223
C -0.541 -1.690 0.843
H 2.091 -0.581 -1.597
H 2.265 -1.490 -0.097
H 3.056 0.074 -0.274
H 1.015 0.301 1.121
H 1.630 2.040 -1.027
H -2.216 2.286 0.346
H -1.056 1.511 1.419
H -1.888 0.493 -1.323
H -2.462 -0.183 0.192
H -0.255 -1.103 -1.192
H -1.386 -2.338 0.609
H -0.728 -1.233 1.817
H 0.348 -2.313 0.930

Transition state (Å), 258 kJ/mol above it:
C 2.372 -0.374 -0.291
C 1.169 0.447 0.050
C 0.837 1.569 -0.669
N -0.296 2.286 -0.538
C -1.151 1.902 0.394
C -1.853 0.077 -0.325
C -0.810 -0.830 -0.352
C -0.611 -1.806 0.770
H 2.788 -0.072 -1.251
H 2.129 -1.437 -0.351
H 3.150 -0.268 0.467
H 0.742 0.296 1.032
H 1.450 1.837 -1.524
H -2.084 2.450 0.449
H -0.828 1.447 1.330
H -2.216 0.501 -1.247
H -2.578 -0.001 0.478
H -0.339 -1.060 -1.297
H -1.195 -2.711 0.593
H -0.947 -1.380 1.717
H 0.429 -2.109 0.881

Product (Å), at 174 kJ/mol:
C 2.677 -0.157 -0.324
C 1.409 0.611 -0.135
C 1.080 1.687 -0.857
N -0.144 2.371 -0.755
C -0.549 2.693 0.406
C -2.357 -0.401 -0.146
C -1.472 -1.388 -0.273
C -1.085 -2.324 0.827
H 3.314 0.316 -1.069
H 2.471 -1.179 -0.648
H 3.238 -0.224 0.608
H 0.697 0.242 0.595
H 1.722 2.043 -1.653
H -1.517 3.170 0.512
H 0.042 2.511 1.305
H -2.587 0.257 -0.971
H -2.865 -0.224 0.794
H -0.981 -1.530 -1.229
H -1.301 -3.358 0.557
H -1.620 -2.090 1.746
H -0.013 -2.267 1.029

Bond lengths, start to saddle to product (Å; atoms in order): C2–C7 1.55, 2.39, 3.51; C5–C6 1.52, 2.08, 3.62